[1,3] shift of a group, calculated (gas phase, electronic energies; closed-shell steps only)

(reaction energy, barrier; kcal/mol)
O=[N+]([O-])[C@@H]1C[C@@H]1[N+](=O)[O-] | O=[N+]([O-])C1C=[N+]([O-])OC1 | -7 ± 1 | 55 ± 1
C=C(C)C(F)(C[SiH3])S[SiH3] | C/C(CS[SiH3])=C(\F)C[SiH3] | -3 ± 1 | 57 ± 2
CS(=O)(=O)[C@@H]1C[C@H]1[SiH3] | CS1(=O)=CCC([SiH3])O1 | +40 ± 1 | 72 ± 1
C/C(F)=C1\CCOC1 | C=C1CCOC1(C)F | -10 ± 1 | 73 ± 2
CCC/C=C(\C)OC#N | CCC/C=C(\C)N=C=O | -27 ± 1 | 61 ± 1
C=C(C)C(C)N | C/C=C(/C)CN | +2 ± 1 | 75 ± 2
O=NC#CC1=C(S)C=CC1 | O=NC1=C=C=C(S)C=CC1 | +29 ± 2 | 94 ± 1
CS(=O)(=O)C1CC1 | CS1(=O)=CCCO1 | +36 ± 1 | 67 ± 1
CCCC(N)(F)SCC | CCCC(F)([S-])[NH2+]CC | +22 ± 1 | 70 ± 1
C=CC(N)CBr | NC/C=C/CBr | 0 ± 1 | 72 ± 2
CN(C)C(N)=O | C/N=C(\N)OC | +19 ± 1 | 75 ± 1
CCC(C)(C)P(O)N=C=O | CCC(C)(C)C(=O)/N=P/O | +10 ± 1 | 76 ± 1
FC(=S)C1=NCCO1 | O=C(C(F)=S)N1CC1 | +15 ± 1 | 60 ± 1
CC(C)[C@@H]1C[C@H]1S(C)(=O)=O | CC(C)C1C=S(C)(=O)OC1 | +37 ± 1 | 78 ± 2
CC1=C2CSCN2CO1 | C=C1N2COC1(C)SC2 | +4 ± 1 | 46 ± 2
CS(=O)(=O)[C@@H]1C[C@H]1CCl | CS1(=O)=CC(CCl)CO1 | +36 ± 1 | 79 ± 2
C=C([SiH3])NO | N=C([SiH3])CO | -35 ± 1 | 51 ± 1
CC1=C(SCN)CCO1 | CC1(CN)OCCC1=S | 0 ± 1 | 52 ± 1
CC(=O)[C@@H]1C[C@H]1[N+](=O)[O-] | CC(=O)C1C=[N+]([O-])OC1 | +3 ± 1 | 66 ± 1
Cc1cc(O)sc1F | CC1=C(F)C1C(O)=S | +45 ± 1 | 93 ± 1
N#CC[C@@H]1C[C@H]1[N+](=O)[O-] | N#CCC1CC=[N+]([O-])O1 | -2 ± 1 | 59 ± 2
C/C=C1\NC(=S)C1C | C[C@@H]1C(=N)[C@@H](C)C1=S | +10 ± 1 | 64 ± 2
C=C1COCOP1 | P=C1COCOC1 | +15 ± 1 | 81 ± 1
CC(N)CC(=O)O | C=C(O)OC(C)N | +29 ± 1 | 67 ± 1
CS(=O)CCN | [CH2-][S+](C)OCN | +32 ± 1 | 73 ± 1